Computed barriers and reaction energies (gas phase, no zero-point energy; products apart, ions in contact; closed-shell steps only)

reactant: C1C[CH:2]([CH2:3][CH3:4])N=[N:1]1
product: C1C[CH:2]=N[NH:1]1.[CH2:3]=[CH2:4]
bonds: broken C2–C3, C4–H5; formed N1–H5
barrier: 257 ± 2 kJ/mol
reaction energy: +112 ± 2 kJ/mol

reactant: CC[CH:2]1C[CH2:1]N=N1
product: CC[C:2]1=NN=[CH:1]C1.[H:3][H:4]
bonds: broken C1–H3, C2–H4; formed H3–H4
barrier: 258 ± 2 kJ/mol
reaction energy: +105 ± 2 kJ/mol

reactant: CCC1C[CH2:1][N:2]=N1
product: CCC1C[CH:1]=[NH+:2][N-]1
bonds: broken C1–H3; formed N2–H3
barrier: 283 ± 2 kJ/mol
reaction energy: +95 ± 2 kJ/mol

reactant: C[CH2:3][CH:2]1C[CH2:1]N=N1
product: C1[CH:1]=NN=[CH:2]1.C[CH3:3]
bonds: broken C1–H4, C2–C3; formed C3–H4
barrier: 330 ± 2 kJ/mol
reaction energy: +70 ± 2 kJ/mol

reactant: CCCC1=CC(=[CH2:1])[CH2:3][S:2]1
product: CCCC(C=C1[CH2:1][CH2:3]1)=[S:2]
bonds: broken S2–C3; formed C1–C3
barrier: 264 ± 3 kJ/mol
reaction energy: +147 ± 3 kJ/mol

reactant: CCCC1=[CH:2]C(=[CH2:1])[CH2:4][S:3]1
product: CCCC([CH:2]1C(=[CH2:4])[CH2:1]1)=[S:3]
bonds: broken S3–C4; formed C1–C2
barrier: 292 ± 9 kJ/mol
reaction energy: +158 ± 3 kJ/mol

reactant: CCCC1=C[C:2](=[CH2:1])[CH2:3]S1
product: CCC/C(=C/[C:2]#[CH:1])S[CH3:3]
bonds: broken C1–H4, C2–C3; formed C3–H4
barrier: 519 ± 3 kJ/mol
reaction energy: +155 ± 3 kJ/mol

reactant: C[C@H:1](N(N)C=N)[C@H:2]1[NH:3][O:4]1
product: C[CH2:1]N(N)C=N.[C:2](=[NH:3])=[O:4]
bonds: broken C1–C2, C2–H5, N3–O4; formed C1–H5
barrier: 178 ± 9 kJ/mol
reaction energy: -212 ± 3 kJ/mol

reactant: C[C@H:1](N(N)C=N)[C@H:2]1N[O:3]1
product: C/[C:1](N(N)C=N)=[CH:2]/N[OH:3]
bonds: broken C1–H4, C2–O3; formed O3–H4
barrier: 298 ± 3 kJ/mol
reaction energy: -24 ± 3 kJ/mol

reactant: C[C@@H:1]([C@H]1NO1)N(C=N)[NH2:2]
product: C[C-:1](C1NO1)N(C=N)[NH3+:2]
bonds: broken C1–H3; formed N2–H3
barrier: 326 ± 3 kJ/mol
reaction energy: +311 ± 3 kJ/mol

reactant: O=N[C@@:1]1(O)N2CN[C@H:2]21
product: [O-]/N=[C:1](\O)[N+]1=[CH:2]NC1
bonds: broken C1–C2
barrier: 46 ± 3 kJ/mol
reaction energy: -24 ± 2 kJ/mol

reactant: O=[N:1][C@:2]1(O)[C@@H:3]2NC[N:4]12
product: O=[N-:1].O[C:2]1=[N:4]C[NH+]=[CH:3]1
bonds: broken N1–C2, C3–N4
barrier: 54 ± 2 kJ/mol
reaction energy: -116 ± 9 kJ/mol

reactant: O[C@@:2]1(N=[O:1])[C@@H]2N[CH2:3][N:4]21
product: O/[C:2](=N/[OH:1])C1N[CH:3]=[N:4]1
bonds: broken C2–N4, C3–H5; formed O1–H5
barrier: 94 ± 3 kJ/mol
reaction energy: -169 ± 2 kJ/mol

reactant: O[C@@:2]1(N=[O:1])[C@@H:3]2N[CH2:4][N:5]12
product: O[C:2]1=N[O:1][CH2:4]N[CH:3]=[N:5]1
bonds: broken C2–C3, C4–N5; formed O1–C4
barrier: 172 ± 3 kJ/mol
reaction energy: -270 ± 2 kJ/mol

reactant: O=N[C@:1]1([OH:2])[C@@H]2NC[N:3]21
product: O=N[C:1](C1NC[NH:3]1)=[O:2]
bonds: broken C1–N3, O2–H4; formed N3–H4
barrier: 195 ± 2 kJ/mol
reaction energy: -56 ± 9 kJ/mol